[R]C=C=CC (loss of hydrogen): computed barriers against R (gas phase, no zero-point energy; closed-shell steps only; lowest routes found; machine-learned potential)

R = dihydroxyboryl: CC=C=CB(O)O → C=CC#CB(O)O.[H][H]

barrier, kJ/mol
CC=C=CB(O)O → C=CC#CB(O)O.[H][H]: 321 ± 2
CC=C=CN → C=CC#CN.[H][H]: 323 ± 1
C=C=CC → C#CC=C.[H][H]: 333 ± 1
CC=C=CCl → C=CC#CCl.[H][H]: 342 ± 2
CC=C=CBr → C=CC#CBr.[H][H]: 344 ± 2
CC=C=CF → C=CC#CF.[H][H]: 355 ± 1